Reactions found by calculation (electronic energies, gas phase; products apart)

reactant: CC1=NS[N:1]([NH2:2])C2=C1[CH2:3]2
product: CC1=NS[N:1]=C2C1=[CH:3]2.[NH3:2]
bonds: broken N1-N2, C3-H4; formed N2-H4
reaction energy: -6.5 ± 0.7 kcal/mol
barrier: 38.6 ± 2.1 kcal/mol

reactant: C[C@@H]1CC=C[C@:1]1([CH3:2])[F:3]
product: CC1CC=C[C:1]1=[CH2:2].[FH:3]
bonds: broken C1-F3, C2-H4; formed F3-H4
reaction energy: 13.7 ± 0.6 kcal/mol
barrier: 51.6 ± 0.6 kcal/mol

reactant: C[C@@H]1[CH2:1]C=C[C@:2]1(C)[F:3]
product: CC1[CH:1]=CC=[C:2]1C.[FH:3]
bonds: broken C1-H4, C2-F3; formed F3-H4
reaction energy: 12.1 ± 0.6 kcal/mol
barrier: 51.8 ± 0.6 kcal/mol

reactant: C[C@@H:1]1CC=C[C@:2]1(C)[F:3]
product: C[C@@:1]1([F:3])CC=C[C@@H:2]1C
bonds: broken C1-H4, C2-F3; formed C1-F3, C2-H4
reaction energy: 0.3 ± 0.6 kcal/mol
barrier: 75.8 ± 0.6 kcal/mol

reactant: C[C@@H]1[CH2:1]C=C[C@@:2]1(F)[CH3:3]
product: CC1[CH:1]=CC=[C:2]1F.[CH4:3]
bonds: broken C1-H4, C2-C3; formed C3-H4
reaction energy: 23.3 ± 0.6 kcal/mol
barrier: 82.1 ± 0.6 kcal/mol

reactant: C[C@@]1(F)[C@H:2]([CH3:1])[CH2:3]C=[CH:4]1
product: CC(F)([CH:2]=[CH2:1])[CH2:4]C=[CH2:3]
bonds: broken C1-H5, C2-C3; formed C4-H5
reaction energy: 21.1 ± 0.6 kcal/mol
barrier: 93.1 ± 0.6 kcal/mol

reactant: C[C@@H](Br)[C@@H:2](C=[CH2:1])[O:3][CH3:4]
product: CC(Br)/[CH:2]=C/[CH3:1].[O:3]=[CH2:4]
bonds: broken C2-O3, C4-H5; formed C1-H5
reaction energy: 7.2 ± 0.6 kcal/mol
barrier: 48.8 ± 0.6 kcal/mol

reactant: C=C[C@H:1]([C@@H](C)Br)[O:2][CH3:3]
product: C=C[C:1](C(C)Br)=[O:2].[CH4:3]
bonds: broken C1-H4, O2-C3; formed C3-H4
reaction energy: -5.5 ± 0.6 kcal/mol
barrier: 90.7 ± 2.1 kcal/mol